Computed reactions, easiest found (gas phase, electronic energies; products apart; closed-shell steps only; machine-learned potential)

C[C@@H](O)[C@@H](C)NCl
1. CC(=N)C(C)O.Cl; ΔE -70 ± 2 kJ/mol, barrier 232 ± 9 kJ/mol  (loss of hydrogen chloride)
2. C/N=C\C(C)O.Cl; ΔE -1 ± 2 kJ/mol, barrier 250 ± 2 kJ/mol  (loss of hydrogen chloride)
3. C/C=C(\C)NCl.O; ΔE 52 ± 2 kJ/mol, barrier 299 ± 2 kJ/mol  (loss of water)
4. C=CC(C)NCl.O; ΔE 67 ± 2 kJ/mol, barrier 310 ± 2 kJ/mol  (loss of water)
5. C.CC(C=O)NCl; ΔE 59 ± 2 kJ/mol, barrier 376 ± 2 kJ/mol  (loss of methane)
6. CC(=O)C(C)NCl.[H][H]; ΔE 95 ± 2 kJ/mol, barrier 389 ± 2 kJ/mol  (loss of hydrogen)
7. CC=O.CCNCl; ΔE 69 ± 2 kJ/mol, barrier 397 ± 2 kJ/mol  (loss of acetaldehyde)

OCC[C@@H]1C[C@H](O)N1
1. NC(CC=O)CCO; ΔE -47 ± 2 kJ/mol, barrier 158 ± 2 kJ/mol
2. O.OCCC1CC=N1; ΔE 59 ± 2 kJ/mol, barrier 251 ± 2 kJ/mol  (loss of water)
3. C=CCCO.N=CO; ΔE 26 ± 2 kJ/mol, barrier 252 ± 2 kJ/mol  (retro-[2+2] cycloaddition)
4. C=CO.N=CCCO; ΔE 60 ± 2 kJ/mol, barrier 257 ± 9 kJ/mol  (retro-[2+2] cycloaddition)
5. CC(CCO)NC=O; ΔE -110 ± 2 kJ/mol, barrier 295 ± 2 kJ/mol
6. C=C[C@@H]1C[C@H](O)N1.O; ΔE 52 ± 2 kJ/mol, barrier 299 ± 2 kJ/mol  (loss of water)
7. C=O.C[C@@H]1C[C@H](O)N1; ΔE 79 ± 2 kJ/mol, barrier 336 ± 2 kJ/mol  (loss of formaldehyde)

C=C(C)C1CBCO1
1. C=C(C)C1CCBO1; ΔE -191 ± 2 kJ/mol, barrier 223 ± 2 kJ/mol

CCSON(O)CC(C)O
1. CC(O)CN=O.CCSO; ΔE -8 ± 3 kJ/mol, barrier 115 ± 3 kJ/mol
2. CCSO/N=C\C(C)O.O; ΔE -82 ± 3 kJ/mol, barrier 250 ± 3 kJ/mol  (loss of water)
3. CCSO/N=C/C(C)O.O; ΔE -85 ± 3 kJ/mol, barrier 250 ± 3 kJ/mol  (loss of water)

CP1=[NH+]CCC(Br)C=1[O-]
1. Br.CP1=[NH+]CC=CC=1[O-]; ΔE 72 ± 3 kJ/mol, barrier 225 ± 3 kJ/mol  (loss of hydrogen bromide)
2. C/P=C(/O)C(Br)CC=N; ΔE 122 ± 3 kJ/mol, barrier 249 ± 3 kJ/mol
3. CP1N2CC[C@@H](Br)[C@@]21O; ΔE 105 ± 3 kJ/mol, barrier 274 ± 3 kJ/mol
4. CP1NCCC(Br)=C1O; ΔE 7 ± 3 kJ/mol, barrier 281 ± 3 kJ/mol  ([1,3] hydrogen shift)
5. C/P=C(\O)C(Br)CC=N; ΔE 113 ± 3 kJ/mol, barrier 299 ± 3 kJ/mol
6. C=[N+]=P(C)=C([O-])C(C)Br; ΔE 68 ± 3 kJ/mol, barrier 445 ± 3 kJ/mol

BOC[C@@H]1C[C@H](C)N1
1. BOCC=C.CC=N; ΔE 62 ± 2 kJ/mol, barrier 246 ± 9 kJ/mol  (retro-[2+2] cycloaddition)

[BH3-]O/C(CCC(C)=O)=[O+]\C
1. BOC(CCC(C)=O)OC; ΔE -78 ± 3 kJ/mol, barrier 71 ± 3 kJ/mol  ([1,3] hydrogen shift)
2. C/[O+]=C1/CCC(C)(O)[BH2-]O1; ΔE -58 ± 3 kJ/mol, barrier 251 ± 3 kJ/mol
3. [BH3-]O/C(CCC(=C)O)=[O+]\C; ΔE 55 ± 3 kJ/mol, barrier 301 ± 3 kJ/mol  ([1,3] hydrogen shift)
4. [BH3-]O/C(C/C=C(/C)O)=[O+]\C; ΔE 41 ± 3 kJ/mol, barrier 313 ± 3 kJ/mol  ([1,3] hydrogen shift)

C=C/C=N\C#CO
1. OC1=C=NC=CC1; ΔE -10 ± 2 kJ/mol, barrier 134 ± 2 kJ/mol  (ring closure (ring of 6))
2. O[C]C1=NC=CC1; ΔE -20 ± 2 kJ/mol, barrier 137 ± 2 kJ/mol  (ring closure (ring of 5))
3. C=C=CN=C=CO; ΔE 28 ± 2 kJ/mol, barrier 228 ± 2 kJ/mol  ([1,5] hydrogen shift)

N/C(CF)=N\CBr
1. Br.C=NC(=N)CF; ΔE 110 ± 2 kJ/mol, barrier 80 ± 2 kJ/mol  (loss of hydrogen bromide)
2. N/C(=C\F)NCBr; ΔE 55 ± 2 kJ/mol, barrier 267 ± 2 kJ/mol  ([1,3] hydrogen shift)
3. N=C(CF)/N=C/Br.[H][H]; ΔE 173 ± 2 kJ/mol, barrier 285 ± 2 kJ/mol  (loss of hydrogen)

CC[C@@H](NN)[C@H](C)Cl
1. C=CC(CC)NN.Cl; ΔE 98 ± 2 kJ/mol, barrier 250 ± 2 kJ/mol  (loss of hydrogen chloride)
2. CCC(=N)C(C)Cl.N; ΔE -56 ± 2 kJ/mol, barrier 297 ± 2 kJ/mol  (loss of ammonia)
3. C/C=C/C(C)Cl.NN; ΔE 88 ± 2 kJ/mol, barrier 320 ± 2 kJ/mol
4. C/C=C/NN.CCCl; ΔE 92 ± 2 kJ/mol, barrier 394 ± 2 kJ/mol
5. CC/C=N/N.CCCl; ΔE 58 ± 2 kJ/mol, barrier 419 ± 2 kJ/mol
6. CC.CC(Cl)/C=N\N; ΔE 53 ± 2 kJ/mol, barrier 432 ± 2 kJ/mol  (loss of ethane)

CSNC(=C=O)C1=NOC1
1. C=C(N=O)C(=C=O)NSC; ΔE -22 ± 3 kJ/mol, barrier 155 ± 3 kJ/mol  (ring opening)
2. C=S.N=C(C=O)C1=NOC1; ΔE 33 ± 3 kJ/mol, barrier 161 ± 3 kJ/mol

CON1C(=O)CP1Cl
1. CO/N=P/CC(=O)Cl; ΔE 120 ± 2 kJ/mol, barrier 225 ± 2 kJ/mol
2. C=PCl.CON=C=O; ΔE 183 ± 2 kJ/mol, barrier 240 ± 2 kJ/mol  (retro-[2+2] cycloaddition)
3. C=C=O.CO/N=P/Cl; ΔE 182 ± 2 kJ/mol, barrier 252 ± 2 kJ/mol  (retro-[2+2] cycloaddition)
4. CO[N+]1=P2=CC12[O-].Cl; ΔE 204 ± 2 kJ/mol, barrier 265 ± 2 kJ/mol  (loss of hydrogen chloride)
5. COP(Cl)N1CC1=O; ΔE -81 ± 2 kJ/mol, barrier 281 ± 2 kJ/mol
6. CONP(Cl)C=C=O; ΔE 71 ± 2 kJ/mol, barrier 318 ± 2 kJ/mol
7. CON1C2(O)C=P12Cl; ΔE 96 ± 2 kJ/mol, barrier 334 ± 2 kJ/mol